Calculated reactions (electronic energies, gas phase; products apart; closed-shell steps only)

CCC(Cl)C(=[NH:1])[CH2:2][CH2:3][OH:4]>>CCC(Cl)C([NH2:1])=[CH2:2].[CH2:3]=[O:4]
broken C2-C3, O4-H5; formed N1-H5
ΔE = 24.5 ± 0.6 kcal/mol, barrier 35.0 ± 0.6 kcal/mol

CC[CH:1](Cl)C(CCO)=[NH:2]>>CC/[C:1](Cl)=C(/CCO)[NH2:2]
broken C1-H3; formed N2-H3
ΔE = 4.8 ± 0.6 kcal/mol, barrier 68.0 ± 0.6 kcal/mol

CCC(Cl)C(=[NH:1])[CH2:2]CO>>CCC(Cl)/C([NH2:1])=[CH:2]\CO
broken C2-H3; formed N1-H3
ΔE = 5.8 ± 0.6 kcal/mol, barrier 68.1 ± 0.6 kcal/mol

CCC(Cl)C(=N)[CH2:1][CH2:2][OH:3]>>CCC(Cl)C(=N)[CH3:1].[CH2:2]=[O:3]
broken C1-C2, O3-H4; formed C1-H4
ΔE = 21.2 ± 0.6 kcal/mol, barrier 95.0 ± 0.6 kcal/mol

CC[CH:1](Cl)[C:2](CCO)=[NH:3]>>CC[CH2:1]Cl.OCC[C:2]#[N:3]
broken C1-C2, N3-H4; formed C1-H4
ΔE = 9.2 ± 0.6 kcal/mol, barrier 102.2 ± 0.7 kcal/mol

C[C@H:1]1[CH2:2][CH2:3][C@H:4]1CC=O>>C[CH:1]=[CH2:2].O=CC[CH:4]=[CH2:3]
broken C1-C4, C2-C3
ΔE = 21.8 ± 0.3 kcal/mol, barrier 66.4 ± 2.0 kcal/mol

O=CC[C@@H]1C[CH2:3][C@@H:2]1[CH3:1]>>O=CCC(C[CH3:3])[CH:2]=[CH2:1]
broken C1-H4, C2-C3; formed C3-H4
ΔE = -2.6 ± 0.3 kcal/mol, barrier 70.2 ± 2.0 kcal/mol

CO/[C:2](C)=C\C=[CH2:1]>>CO[C:2]1(C)C=C[CH2:1]1
formed C1-C2
ΔE = 12.1 ± 0.3 kcal/mol, barrier 52.4 ± 0.3 kcal/mol

C/C(=C/C=[CH2:1])[O:2][CH3:3]>>CC(/C=C\[CH2:1][CH3:3])=[O:2]
broken O2-C3; formed C1-C3
ΔE = -20.9 ± 0.3 kcal/mol, barrier 55.5 ± 0.3 kcal/mol

CO/C(=C\C=[CH2:1])[CH3:2]>>COC(/C=C\[CH3:1])=[CH2:2]
broken C2-H3; formed C1-H3
ΔE = 0.0 ± 0.3 kcal/mol, barrier 66.9 ± 0.3 kcal/mol

C=C/[CH:1]=C(/C)[O:2][CH3:3]>>C=C[CH:1](C(C)=[O:2])[CH3:3]
broken O2-C3; formed C1-C3
ΔE = -20.1 ± 0.3 kcal/mol, barrier 75.2 ± 2.0 kcal/mol

CO/C(=C\C=[CH2:1])[CH3:2]>>COC(/C=C/[CH3:1])=[CH2:2]
broken C2-H3; formed C1-H3
ΔE = -3.0 ± 0.3 kcal/mol, barrier 83.4 ± 0.3 kcal/mol